Computed reactant, transition state and product (gas phase, electronic energies; ±0.6 kcal/mol)

C=CN[C@H](C=C)[C@@H](N)SN → N=CCC/C=C\C(N)SN ([3,3] sigmatropic shift)

Start (Å)
C 1.16 -3.03 -0.49
C 0.12 -2.42 -1.08
N -0.23 -1.09 -0.97
C 0.42 -0.20 -0.05
C 0.09 -0.42 1.41
C -0.87 -1.23 1.85
C 0.04 1.23 -0.48
N -1.39 1.39 -0.42
S 1.03 2.42 0.50
N 0.64 3.91 -0.19
H 1.81 -2.53 0.22
H 1.36 -4.06 -0.72
H -0.51 -2.98 -1.76
H -1.19 -0.85 -1.18
H 1.50 -0.30 -0.19
H 0.70 0.13 2.11
H -1.47 -1.81 1.17
H -1.06 -1.33 2.91
H 0.34 1.35 -1.52
H -1.71 1.38 0.55
H -1.68 2.26 -0.84
H -0.32 4.18 -0.05
H 0.92 4.00 -1.15

Saddle point (Å), 42.4 kcal/mol above the start
C 0.46 -2.80 0.33
C 0.09 -2.22 -0.91
N 0.50 -0.98 -1.26
C 0.81 0.08 -0.20
C 0.72 -0.42 1.18
C -0.13 -1.54 1.46
C -0.10 1.27 -0.53
N -1.50 0.89 -0.49
S 0.40 2.60 0.63
N -0.08 4.02 -0.15
H 1.51 -2.81 0.59
H -0.00 -3.76 0.51
H -0.77 -2.61 -1.45
H -0.12 -0.59 -1.96
H 1.83 0.42 -0.38
H 1.66 -0.44 1.71
H -1.18 -1.48 1.18
H -0.02 -1.96 2.45
H 0.12 1.64 -1.53
H -1.75 0.66 0.47
H -2.08 1.68 -0.76
H -1.08 4.13 -0.24
H 0.39 4.21 -1.02

Product (Å), -2.6 kcal/mol from the start
C 0.36 -2.72 0.12
C 0.17 -2.28 -1.29
N 1.08 -2.44 -2.17
C 1.12 0.74 0.49
C 1.16 -0.51 0.98
C 0.10 -1.56 1.10
C -0.01 1.55 -0.05
N -1.30 0.90 -0.12
S 0.00 3.10 0.96
N -1.12 4.11 0.21
H 1.37 -3.11 0.23
H -0.34 -3.52 0.34
H -0.79 -1.80 -1.52
H 0.76 -2.09 -3.07
H 2.06 1.28 0.48
H 2.15 -0.85 1.28
H -0.89 -1.16 0.92
H 0.12 -1.96 2.12
H 0.25 1.86 -1.07
H -1.69 0.80 0.81
H -1.94 1.48 -0.64
H -2.07 3.77 0.24
H -0.86 4.40 -0.72

Bond lengths, start to saddle to product (Å; atoms in order): N3-C4 1.44, 1.53, 4.15; C1-C6 3.58, 1.79, 1.54


C/N=C1/CCC=CC1=O → C=NC1=C(O)C=CCC1 ([1,5] hydrogen shift)

Start (Å)
C -2.15 1.79 0.06
N -0.90 1.43 0.72
C -0.32 0.32 0.49
C 0.97 -0.01 1.17
C 2.05 -0.37 0.15
C 1.55 -1.36 -0.85
C 0.25 -1.55 -1.11
C -0.81 -0.75 -0.47
O -1.99 -0.92 -0.71
H -2.20 1.47 -0.98
H -2.98 1.33 0.58
H -2.25 2.87 0.11
H 0.81 -0.87 1.82
H 1.26 0.84 1.79
H 2.93 -0.77 0.65
H 2.38 0.53 -0.38
H 2.28 -1.94 -1.40
H -0.09 -2.28 -1.83

Saddle point (Å), 36.9 kcal/mol above the start
C -2.19 1.68 0.22
N -0.90 1.50 0.64
C -0.32 0.32 0.53
C 1.02 0.08 1.16
C 2.07 -0.37 0.15
C 1.53 -1.37 -0.83
C 0.22 -1.45 -1.12
C -0.76 -0.56 -0.50
O -1.90 -0.40 -1.07
H -2.21 0.74 -0.80
H -2.95 1.04 0.66
H -2.49 2.72 0.13
H 0.90 -0.70 1.91
H 1.33 0.99 1.67
H 2.93 -0.79 0.67
H 2.45 0.49 -0.42
H 2.22 -2.01 -1.35
H -0.16 -2.13 -1.87

Product (Å), 11.3 kcal/mol from the start
C -2.17 1.56 0.98
N -0.97 1.70 0.57
C -0.25 0.54 0.19
C 1.03 0.27 0.94
C 2.07 -0.43 0.07
C 1.46 -1.53 -0.76
C 0.19 -1.44 -1.17
C -0.64 -0.29 -0.79
O -1.77 -0.15 -1.56
H -2.19 0.68 -1.33
H -2.64 0.58 1.08
H -2.73 2.44 1.25
H 0.80 -0.34 1.81
H 1.42 1.22 1.31
H 2.87 -0.81 0.69
H 2.52 0.30 -0.62
H 2.07 -2.36 -1.07
H -0.27 -2.18 -1.80

Bond lengths, start to saddle to product (Å; atoms in order): C1-H10 1.09, 1.39, 2.47; O9-H10 2.42, 1.22, 0.96


CO[C@]1(S)N=C(F)[C@@H]1O → CO/C(S)=N\C(F)=C\O (ring opening)

Start (Å)
C -1.66 -0.31 -1.22
O -0.28 -0.50 -0.93
C 0.07 -0.30 0.39
S -0.59 -1.54 1.54
N -0.20 1.10 0.87
C 1.06 1.31 0.85
F 1.67 2.42 1.15
C 1.61 -0.04 0.46
O 2.34 -0.18 -0.71
H -1.96 0.71 -1.01
H -1.78 -0.53 -2.28
H -2.27 -1.00 -0.63
H -1.53 -0.73 2.04
H 2.11 -0.56 1.27
H 1.72 -0.09 -1.44

Saddle point (Å), 33.8 kcal/mol above the start
C -1.77 -0.36 -1.26
O -0.44 -0.66 -0.81
C -0.29 -0.43 0.54
S -0.93 -1.76 1.51
N -0.30 0.84 1.06
C 0.88 1.19 0.58
F 1.16 2.42 0.18
C 1.79 0.14 0.43
O 2.82 0.14 -0.45
H -2.03 0.67 -1.04
H -1.75 -0.52 -2.34
H -2.49 -1.03 -0.80
H -0.88 -1.08 2.66
H 1.93 -0.55 1.25
H 2.61 0.72 -1.18

Product (Å), -5.5 kcal/mol from the start
C -2.46 -0.20 -1.25
O -1.10 -0.04 -0.84
C -0.75 -0.36 0.42
S -2.03 -1.06 1.44
N 0.41 -0.22 0.90
C 1.49 0.31 0.25
F 1.36 0.86 -0.99
C 2.72 0.34 0.79
O 3.80 0.86 0.17
H -3.12 0.41 -0.64
H -2.49 0.13 -2.28
H -2.76 -1.25 -1.19
H -1.20 -1.18 2.48
H 2.91 -0.06 1.77
H 3.52 1.20 -0.69

Bond lengths, start to saddle to product (Å; atoms in order): C3-C8 1.57, 2.16, 3.56